Loss of carbon dioxide: 10 computed examples (gas phase, electronic energies; products apart, ions in contact; closed-shell steps only)

barrier, reaction energy in kJ/mol
C[Si](C)(C)C(=O)CC(=O)O>>C=C(O)[Si](C)(C)C.O=C=O  105 ± 3  -1 ± 3
CC#CC(=O)CC(=O)O>>C=C(O)C#CC.O=C=O  112 ± 2  10 ± 2
C#CCC(=O)CC(=O)O>>C#CCC(=C)O.O=C=O  120 ± 2  16 ± 2
N#CC(=O)CC(=O)O>>C=C(O)C#N.O=C=O  128 ± 2  -8 ± 2
O=C(O)CC(=O)C(F)(F)F>>C=C(O)C(F)(F)F.O=C=O  130 ± 3  -5 ± 3
CCCCC(Cl)C(=S)C(=O)O>>CCCCC(Cl)C=S.O=C=O  308 ± 3  -34 ± 3
C=CCC(=O)CC(=O)O>>C=CCC(C)=O.O=C=O  315 ± 2  -31 ± 2
CC(C)C(=O)CC(=O)O>>CC(=O)C(C)C.O=C=O  315 ± 2  -27 ± 2
C=C(C)C(=O)CC(=O)O>>C=C(C)C(C)=O.O=C=O  317 ± 2  -31 ± 2
[NH3+]CCC(=O)O>>CC[NH3+].O=C=O  354 ± 2  -31 ± 2